Computed reactions and barriers (gas phase, no zero-point energy; products apart; ±0.6 kcal/mol)

CC[O:3][C:1]1(C)[BH-](C)[NH+:2]1C → CC[OH:3].C[BH-]1[C:1](C)=[N+:2]1C (loss of ethanol): broken C1–O3, N2–H4; formed O3–H4; barrier 49.7 kcal/mol; energy change 23.7 kcal/mol

CCO[C:1]1([CH3:2])[BH-](C)[NH+:3]1C → CC/[O+]=[C:1]1\[BH-](C)[N:3]1C.[CH4:2] (loss of methane): broken C1–C2, N3–H4; formed C2–H4; barrier 88.1 kcal/mol; energy change 19.4 kcal/mol

CC[O:3][C:2]1(C)[NH+](C)[BH-:1]1C → CC[OH:3].C[NH+]1[B-:1](C)=[C:2]1C (loss of ethanol): broken B1–H4, C2–O3; formed O3–H4; barrier 92.9 kcal/mol; energy change 36.2 kcal/mol